Calculated barriers for different R in [R]NC(=S)NO ([1,3] hydrogen shift) (gas phase, no zero-point energy; closed-shell steps only; lowest routes found)

R = benzyl: ONC(=S)NCc1ccccc1 → O[NH2+]/C([S-])=N/Cc1ccccc1

R,barrier / kJ/mol,reaction energy / kJ/mol
4-fluorophenyl,171 ± 4,78 ± 4
acetoxy,172 ± 3,68 ± 3
dimethylphosphino,186 ± 2,78 ± 2
benzyl,190 ± 4,84 ± 4
methoxymethyl,192 ± 2,84 ± 2
H,197 ± 1,88 ± 2